Isomers, calculated energies in kJ/mol (gas phase, no zero-point energy; best shapes found)

CC(C)(O)P1NCS1  0
C=[NH+]P([S-])C(C)(C)O  14 ± 2
CC(C)(O)/P=[NH+]/C[S-]  158 ± 9
CC(C)(O)/P=[NH+]\C[S-]  170 ± 9

---

O=C(O)CCP(=O)(O)O  0
O=C1CCP(O)(O)(O)O1  44 ± 3
O=P1(O)CCC(O)(O)O1  56 ± 3
O=P(O)(O)CC=C(O)O  84 ± 3
O=C(O)CC=P(O)(O)O  167 ± 3
OC1(O)CC=P(O)(O)O1  243 ± 3

---

CC#CC(=O)C(C)C  0
CC#CC(O)=C(C)C  27 ± 1
C=C=C=C(O)C(C)C  75 ± 1
CC=C=C1OC1(C)C  128 ± 1

---

NCCP(=O)(O)O  0
OP1(O)(O)CCN1  119 ± 2
NCC=P(O)(O)O  171 ± 2
NC1CP1(O)(O)O  271 ± 2

---

C[C@H]1CC=C(O)[C@@H]1C  0
C=CC(=O)C(C)CC  30 ± 1
C=CC1(O)[C@H](C)[C@H]1C  114 ± 1
C=C=C(O)C(C)CC  134 ± 1
C[C@@H]1OC12[C@H](C)[C@H]2C  183 ± 1

---

COC(Cl)CC[O-]  0
CO[C-](Cl)CCO  43 ± 2
COC(Cl)C[CH-]O  139 ± 2